Computed reactions, easiest found (electronic energies, gas phase; reactants and products apart; closed-shell steps only; machine-learned potential)

reaction, barrier, reaction energy (kcal/mol)
C=C/C(CC)=C(/CC)NO>>CCC(=N)/C(=C\CO)CC  42.0 ± 2.1  -39.3 ± 0.7
CO[SiH](OC)C(C)=O>>CC=O.CO/[Si-]=[O+]\C  55.2 ± 0.6  28.5 ± 0.6
CO[SiH](OC)C(C)=O>>CC=O.CO/[Si-]=[O+]/C  55.2 ± 0.6  28.4 ± 0.6
CO[SiH](OC)C(C)=O>>C=C(O)[SiH](OC)OC  66.2 ± 0.6  5.5 ± 0.6
CCCC1C=N1.F/C(Cl)=C(\S)Cl>>CCC[C@@H]1N[C@H]1[C@@](F)(Cl)C(=S)Cl  9.2 ± 0.8  -42.7 ± 0.8
CCCC1C=N1.F/C(Cl)=C(\S)Cl>>CCC[C@@H]1N[C@@H]1[C@@](F)(Cl)C(=S)Cl  13.6 ± 0.8  -37.3 ± 0.9
C=C1OCPCN1C(C)CC>>C=PCN(C(C)=O)C(C)CC  43.8 ± 0.8  -19.1 ± 0.8
C=C1OCPCN1C(C)CC>>C=PCN(C(=C)O)C(C)CC  58.7 ± 0.8  8.1 ± 0.8
C=C1OCPCN1C(C)CC>>CC[C@@H](C)N1CP[C@@H]2O[C@@]21C  67.8 ± 0.8  -3.5 ± 0.8